Calculated reactions and barriers (gas phase, no zero-point energy; relative to separate molecules; products apart, ions in contact; ±3 kJ/mol)

BrCC[CH:1]=[CH2:2].[PH3:3]>>BrCC[CH:1]([CH3:2])[PH2:3]
broken P3–H4; formed C1–P3, C2–H4
Ea = 185 kJ/mol, ΔE -107 kJ/mol

BrCC[CH:1]=[CH2:2].[PH3:3]>>BrCC[CH2:1][CH2:2][PH2:3]
broken P3–H4; formed C1–H4, C2–P3
Ea = 206 kJ/mol, ΔE -106 kJ/mol

CC(=O)N[CH2:1][Br:2].[PH3:3]>>CC(=O)N[CH2:1][PH2:3].[BrH:2]
broken C1–Br2, P3–H4; formed C1–P3, Br2–H4
Ea = 170 kJ/mol, ΔE -10 kJ/mol

C[C:1](NCBr)=[O:2].[PH3:3]>>C[C:1](NCBr)([OH:2])[PH2:3]
broken P3–H4; formed C1–P3, O2–H4
Ea = 211 kJ/mol, ΔE 22 kJ/mol

CC(=O)[NH:1]CBr.[PH3:2]>>CC(=O)[N:1](CBr)[PH2:2].[H:3][H:4]
broken N1–H3, P2–H4; formed N1–P2, H3–H4
Ea = 334 kJ/mol, ΔE 45 kJ/mol

CN(C)[CH2:1][Br:2].[PH3:3]>>CN(C)[CH3:1].[Br:2][PH2:3]
broken C1–Br2, P3–H4; formed C1–H4, Br2–P3
Ea = 155 kJ/mol, ΔE -30 kJ/mol

C[N:3](C)[CH2:1][Br:2].[PH3:4]>>C[N+:3](C)([CH3:1])[PH2:4].[Br-:2]
broken C1–Br2, P4–H5; formed C1–H5, N3–P4
Ea = 284 kJ/mol, ΔE 15 kJ/mol

BrC[CH:1]=[CH2:2].c1c[cH:4][nH][cH:3]1>>BrC[C@H:1]1[CH2:2][C@H:4]2C=C[C@@H:3]1N2
formed C1–C3, C2–C4
Ea = 111 kJ/mol, ΔE -27 kJ/mol

BrC[CH:1]=[CH2:2].c1c[nH:4]c[cH:3]1>>BrC[C@@H:1]([CH3:2])[C@H:3]1C=C[N:4]=C1
broken N4–H5; formed C1–C3, C2–H5
Ea = 197 kJ/mol, ΔE -36 kJ/mol

Br[CH2:1]C=[CH2:2].c1c[cH:3][cH:4][nH]1>>Br/[CH:1]=C/[CH2:2][CH:3]1C=CN[CH2:4]1
broken C1–H5; formed C2–C3, H5–C4
Ea = 204 kJ/mol, ΔE 8 kJ/mol

BrC[CH:1]=[CH2:2].c1c[nH:4]c[cH:3]1>>BrC[CH2:1][CH2:2][CH:3]1C=C[N:4]=C1
broken N4–H5; formed C1–H5, C2–C3
Ea = 204 kJ/mol, ΔE -30 kJ/mol

BrC[CH:1]1C[O:2]1.c1cc[nH:3]c1>>BrC[CH:1](C[OH:2])[n:3]1cccc1
broken C1–O2, N3–H4; formed C1–N3, O2–H4
Ea = 208 kJ/mol, ΔE -134 kJ/mol

BrCC1[CH2:1][O:2]1.c1cc[nH:3]c1>>BrCC([CH2:1][n:3]1cccc1)[OH:2]
broken C1–O2, N3–H4; formed C1–N3, O2–H4
Ea = 209 kJ/mol, ΔE -146 kJ/mol

BrCC1[CH2:1][O:2]1.c1c[cH:4][nH][cH:3]1>>BrC[C@H]1[CH2:1][C@@H:4]2C=C[C@@H:3](N2)[O:2]1
broken C1–O2; formed C1–C4, O2–C3
Ea = 245 kJ/mol, ΔE -84 kJ/mol

Br[CH2:1]C1CO1.c1c[cH:3][nH][cH:2]1>>Br[C@H:1]([C@@H]1CO1)[C@H:2]1C=C[CH2:3]N1
broken C1–H4; formed C1–C2, H4–C3
Ea = 258 kJ/mol, ΔE 12 kJ/mol

BrC[CH:1]1CO1.c1c[cH:3][nH][cH:2]1>>BrC[C@@:1]1([C@@H:3]2C=C[CH2:2]N2)CO1
broken C1–H4; formed C1–C3, H4–C2
Ea = 268 kJ/mol, ΔE 3 kJ/mol

BrCC1O[CH2:1]1.c1c[cH:3][nH][cH:2]1>>BrC[C@H]1O[C@H:1]1[C@@H:2]1C=C[CH2:3]N1
broken C1–H4; formed C1–C2, H4–C3
Ea = 284 kJ/mol, ΔE 11 kJ/mol

Br[CH2:1]C#[CH:2].c1c[cH:3][cH:4][nH]1>>Br[CH:1]=C=[CH:2][CH:3]1C=CN[CH2:4]1
broken C1–H5; formed C2–C3, H5–C4
Ea = 179 kJ/mol, ΔE -1 kJ/mol

BrC[C:1]#[CH:2].c1c[nH:4]c[cH:3]1>>BrC[C:1](=[CH2:2])[CH:3]1C=C[N:4]=C1
broken N4–H5; formed C1–C3, C2–H5
Ea = 207 kJ/mol, ΔE -93 kJ/mol

BrC[C:1]#[CH:2].c1c[nH:4]c[cH:3]1>>BrC/[CH:1]=[CH:2]/[CH:3]1C=C[N:4]=C1
broken N4–H5; formed C1–H5, C2–C3
Ea = 219 kJ/mol, ΔE -93 kJ/mol